Easiest reactions found, calculated (electronic energies, gas phase; reactants and products apart; closed-shell steps only; machine-learned potential)

Start: CCCc1cc(=S)[nH]n1N
→ CCCc1cc(S)nn1N: reaction energy -36 ± 3 kJ/mol, barrier 139 ± 3 kJ/mol  ([1,3] hydrogen shift)
→ CCC/C(=C/C(=N)S)N=N: reaction energy 58 ± 3 kJ/mol, barrier 189 ± 3 kJ/mol
→ CCC/C(=N\N)C1SC1=N: reaction energy 56 ± 3 kJ/mol, barrier 195 ± 9 kJ/mol  ([3,5] sigmatropic shift)
→ CCC/C(=C/C(N)=S)N=N: reaction energy -13 ± 3 kJ/mol, barrier 266 ± 3 kJ/mol

Start: CP1NC=CC1(C)F
→ CC1=P(C)=NC=C1.F: reaction energy 14 ± 2 kJ/mol, barrier 206 ± 2 kJ/mol  (loss of hydrogen fluoride)
→ C=PC(C)(F)CC=N: reaction energy 123 ± 2 kJ/mol, barrier 260 ± 2 kJ/mol
→ C.CP1=NC=CC=1F: reaction energy 74 ± 2 kJ/mol, barrier 359 ± 2 kJ/mol  (loss of methane)

Start: C=C(OCC)OCOC
→ C=C.COCOC(C)=O: reaction energy -43 ± 2 kJ/mol, barrier 165 ± 2 kJ/mol  (loss of ethylene)
→ CCOC(=O)CCOC: reaction energy -139 ± 2 kJ/mol, barrier 233 ± 2 kJ/mol  ([1,3] shift of a group)
→ C=C=O.CCOCOC: reaction energy 36 ± 2 kJ/mol, barrier 274 ± 2 kJ/mol  (loss of ketene)
→ C=O.CCOC(=O)CC: reaction energy -105 ± 2 kJ/mol, barrier 295 ± 2 kJ/mol  (loss of formaldehyde)

Start: CCC(C)SCCBr
→ Br.C=CSC(C)CC: reaction energy 85 ± 2 kJ/mol, barrier 247 ± 3 kJ/mol  (loss of hydrogen bromide)
→ [CH2-]C[S+](Br)C(C)CC: reaction energy 242 ± 9 kJ/mol, barrier 250 ± 9 kJ/mol  ([1,3] shift of a group)
→ C/C=C/C.SCCBr: reaction energy 90 ± 2 kJ/mol, barrier 274 ± 3 kJ/mol
→ CC(C)CSCCBr: reaction energy 2 ± 2 kJ/mol, barrier 390 ± 2 kJ/mol

Start: C#CC(=C)Br.C/C(O)=C(/N)O
→ C#C[C@](C)(Br)[C@](N)(O)C(C)=O: reaction energy -157 ± 3 kJ/mol, barrier 64 ± 3 kJ/mol  (addition)
→ C=C(Br)/C=C/C(N)(O)C(C)=O: reaction energy -235 ± 3 kJ/mol, barrier 81 ± 3 kJ/mol  (addition)
→ C=C(Br)/C=C/C(C)(O)C(=N)O: reaction energy -230 ± 3 kJ/mol, barrier 91 ± 3 kJ/mol  (addition)
→ CC(Br)=C=CC(C)(O)C(N)=O: reaction energy -235 ± 3 kJ/mol, barrier 104 ± 3 kJ/mol  (addition)

Start: CCC(C)OC(=O)CCO
→ C=C(O)OC(C)CC.C=O: reaction energy 196 ± 2 kJ/mol, barrier 208 ± 2 kJ/mol  (loss of formaldehyde)
→ C/C=C/C.O=C(O)CCO: reaction energy 70 ± 2 kJ/mol, barrier 218 ± 2 kJ/mol
→ C=CCC.O=C(O)CCO: reaction energy 80 ± 2 kJ/mol, barrier 228 ± 2 kJ/mol
→ C=CC(=O)OC(C)CC.O: reaction energy 57 ± 2 kJ/mol, barrier 271 ± 2 kJ/mol  (loss of water)
→ C/C=C\C.O=C(O)CCO: reaction energy 74 ± 2 kJ/mol, barrier 288 ± 2 kJ/mol
→ CCC(C)O/C(O)=C/CO: reaction energy 110 ± 2 kJ/mol, barrier 331 ± 2 kJ/mol  ([1,3] hydrogen shift)
→ CCC(C)O.O=C=CCO: reaction energy 182 ± 2 kJ/mol, barrier 343 ± 2 kJ/mol
→ C=O.CCC(C)OC(C)=O: reaction energy 84 ± 2 kJ/mol, barrier 404 ± 2 kJ/mol  (loss of formaldehyde)
→ CCC(C)=O.O[C]CCO: reaction energy 342 ± 2 kJ/mol, barrier 450 ± 2 kJ/mol

Start: Br/C=C\C1C=CC1
→ C=C/C=C/C=C\Br: reaction energy -69 ± 2 kJ/mol, barrier 129 ± 2 kJ/mol  (ring opening)
→ C=C/C=C\C=C/Br: reaction energy -62 ± 2 kJ/mol, barrier 159 ± 2 kJ/mol  (ring opening)
→ Br[C@H]1[C@@H]2C[C@H]3[C@@H]2[C@@H]13: reaction energy 39 ± 2 kJ/mol, barrier 287 ± 2 kJ/mol

Start: C[C@H](O)[C@H](N)C=N
→ CC=O.N/C=C\N: reaction energy 70 ± 2 kJ/mol, barrier 182 ± 2 kJ/mol  (loss of acetaldehyde)
→ CC=O.N/C=C/N: reaction energy 85 ± 2 kJ/mol, barrier 186 ± 2 kJ/mol  (loss of acetaldehyde)
→ C=CO.N/C=C\N: reaction energy 109 ± 2 kJ/mol, barrier 265 ± 2 kJ/mol
→ C[C@@H]1O[C@H](N)[C@H]1N: reaction energy 27 ± 2 kJ/mol, barrier 274 ± 2 kJ/mol
→ C/C=C(\N)C=N.O: reaction energy 35 ± 2 kJ/mol, barrier 292 ± 2 kJ/mol  (loss of water)
→ C=CC(N)C=N.O: reaction energy 77 ± 2 kJ/mol, barrier 307 ± 2 kJ/mol  (loss of water)
→ C.N=CC(N)C=O: reaction energy 63 ± 2 kJ/mol, barrier 378 ± 2 kJ/mol  (loss of methane)
→ CC=O.N=CCN: reaction energy 75 ± 2 kJ/mol, barrier 380 ± 2 kJ/mol  (loss of acetaldehyde)
→ C=N.CC(O)C=N: reaction energy 102 ± 2 kJ/mol, barrier 462 ± 3 kJ/mol